Isomers, calculated energies in kcal/mol (gas phase, no zero-point energy; best shapes found)

CC1=[NH+]CC(O)O1  0.0
C/C(O)=[NH+]/CC=O  10.3 ± 0.5
CC1NCC(O)=[O+]1  22.9 ± 0.5
CC(=O)[NH2+]CC=O  23.6 ± 0.5
CC1=NCC(O)[OH+]1  43.2 ± 0.5

---

CCC(C)(Br)C(N)=S  0.0
CCSC(=N)C(C)Br  12.8 ± 0.6
CCS/C(N)=C(/C)Br  21.5 ± 0.6
CC[SH+]/C([NH-])=C(/C)Br  75.3 ± 0.6

---

C/C=C/C(=C\N)OC  0.0
COC1=C[C@H](C)[C@@H]1N  6.8 ± 0.6
CO[C@]1(C=N)C[C@H]1C  6.9 ± 0.6

---

C/N=C/C(O)C(C)=N  0.0
C=C(N)C(O)/C=N/C  2.5 ± 0.6
C/N=C/[C@H]1O[C@@]1(C)N  13.9 ± 0.6

---

C=C1N=C(C)CC1N  0.0
CC1=CC(N)C(C)=N1  0.1 ± 0.6
C=C1CC(N)C(=C)N1  5.1 ± 0.6
C=C(C=N)N=C(C)C  14.0 ± 0.6
C=C1[N-]C(C)CC1=[NH2+]  41.2 ± 2.1
C[C-]1CC2[NH2+]CC2=N1  76.9 ± 0.6

---

NC[C@H]1N=CC[C@@H]1CBr  0.0
N=CC/C(=C/CN)CBr  17.7 ± 0.6
N=CC[C@H](CBr)[C@H]1CN1  29.3 ± 0.6
NC/C=C(\CBr)C1CN1  34.0 ± 0.6
N=CC/C(=[C-]/C[NH3+])CBr  75.4 ± 0.6

---

CC#COC#CS  0.0
CC#C[O+]=C=C[S-]  19.8 ± 0.5
CC1=C2OC12[C]S  42.4 ± 2.1

---

C=C1P=[N+](C)C([O-])=C1Cl  0.0
CN1C(=O)C(Cl)C2=P1=C2  14.0 ± 2.1
CN(C=O)/P=C\C#CCl  23.2 ± 2.1
CN1PC=C=C(Cl)C1=O  26.5 ± 2.1

---

CC1=CSC(C)(N)C1  0.0
CC(=N)C/C(C)=C/S  15.1 ± 0.6
CC(=N)CC(C)C=S  15.4 ± 0.6
C=C1CC(C)CSN1  15.9 ± 0.6
C/C(N)=C\C(C)C=S  19.5 ± 0.6
C=C(C)NS/C=C/C  29.5 ± 0.6

---

CN1CC(=N)C(C)(S)C1  0.0
CN(C)CC(C)(S)C#N  4.1 ± 0.6
CN(C)CC1(C)SC1=N  18.6 ± 0.6